Calculated reactions (electronic energies, gas phase; machine-learned potential, ±0.5 kcal/mol)

# PCN1C=COC1
1. C1=NCOC1.C=P; Ea = 43.6 kcal/mol
2. PC[N+]1=COC[CH-]1; Ea = 63.6 kcal/mol
3. O=C/C=N\CCP; Ea = 77.5 kcal/mol

# C[Si@H](N)[C@](C)(N)Cl
1. CC(C)(N)[SiH](N)Cl; Ea = 21.1 kcal/mol
2. C=C(N)[SiH](C)N.Cl; Ea = 24.2 kcal/mol

# C#CN(/C=N/N)C(C)CC
1. C/C=C\C.C=C=N/C=N/N; Ea = 50.7 kcal/mol

# BC(N)CNC
1. CNCC1[BH2-][NH2+]1; Ea = 1.4 kcal/mol
2. [BH3-]C(N)/C=[NH+]/C; Ea = 10.6 kcal/mol
3. CN[C@H]1[BH2-][C@H]1[NH3+]; Ea = 64.0 kcal/mol